Isomers, calculated energies in kJ/mol (electronic energies, gas phase; best shapes found; ±3 kJ/mol)

isomer,energy
C[C@@]1(N)C[C@@H](O)[Si](C)(C)O1,0
C[Si](C)(C)C(O)CC(N)=O,50
C[Si](C)(C)C(O)CC(=N)O,113
C[Si](C)(C)[C@@H]1C[C@@](N)(O)O1,158